Easiest reactions found, calculated (gas phase, no zero-point energy; products apart; from a machine-learned potential)

C#CSCCOC

| product | reaction energy (kJ/mol) | barrier (kJ/mol) | kind |
|---|---|---|---|
| C=C=S.C=COC | 19 ± 2 | 173 ± 2 |  |
| COCCC=C=S | -67 ± 2 | 273 ± 9 | [1,3] shift of a group |
| C=C.COC=C=S | 68 ± 2 | 292 ± 2 | loss of ethylene |